[R]c1ccco1 with hydroxyborane (addition): calculated barriers for 5 substituents R (gas phase, no zero-point energy; relative to separate molecules; closed-shell steps only; lowest routes found; ±0.03 eV)

R = fluoromethyl: BO.FCc1ccco1 → BOC1CC=C(CF)O1

| R | barrier relative to R = H (eV) | reaction energy (eV) |
|---|---|---|
| dimethylphosphino | -0.05 | -0.09 |
| H | 0.00 | -0.07 |
| fluoromethyl | 0.04 | -0.08 |
| formyl | 0.09 | 0.01 |
| trimethylsilyl | 0.14 | -0.06 |
(R = H: 2.37 eV)